Calculated barriers for different R in [R]C(=O)CC(=O)F ([1,3] hydrogen shift) (gas phase, no zero-point energy; closed-shell steps only; lowest routes found; machine-learned potential, ±0.6 kcal/mol)

R = cyano: N#CC(=O)CC(=O)F → N#CC(=O)/C=C(\O)F

barrier, kcal/mol
O=CCC(=O)F → O=C/C=C(\O)F: 69.7
N#CC(=O)CC(=O)F → N#CC(=O)/C=C(\O)F: 67.2
C=CC(=O)CC(=O)F → C=CC(=O)/C=C(\O)F: 70.4
CC(=O)CC(=O)CC(=O)F → CC(=O)CC(=O)/C=C(\O)F: 36.2
COCC(=O)CC(=O)F → COCC(=O)/C=C(\O)F: 71.4